Computed reactant, transition state and product (gas phase, electronic energies; machine-learned potential, ±1.5 kJ/mol)

N#C/C=C\N → N=C=CC=N ([1,5] hydrogen shift)

Start (Å)
C 0.440 0.828 -0.503
C 0.236 -0.502 -0.589
N -0.419 -1.258 0.331
C -0.106 1.553 0.589
N -0.590 2.075 1.507
H 1.013 1.350 -1.250
H 0.647 -1.049 -1.426
H -0.941 -0.790 1.052
H -0.741 -2.169 0.068

Saddle point (Å), 219 kJ/mol above the start
C 0.614 0.806 -0.628
C 0.294 -0.595 -0.509
N -0.450 -1.079 0.438
C -0.036 1.396 0.401
N -0.678 1.254 1.404
H 0.973 1.258 -1.532
H 0.648 -1.223 -1.324
H -1.174 0.286 1.215
H -0.652 -2.061 0.315

Product (Å), +120 kJ/mol from the start
C 0.276 0.575 -0.552
C 0.430 -0.875 -0.618
N -0.087 -1.655 0.252
C -0.336 1.149 0.470
N -0.775 1.675 1.473
H 0.647 1.201 -1.348
H 1.019 -1.236 -1.463
H -1.777 1.828 1.525
H 0.144 -2.621 0.040

Bond lengths, start to saddle to product (Å; atoms in order): N3–H8 1.01, 1.73, 4.07; N5–H8 2.92, 1.10, 1.01